Easiest reactions found, calculated (electronic energies, gas phase; products apart; closed-shell steps only; from a machine-learned potential, ±2 kJ/mol)

From CON1COC(=O)C1

| product | barrier (kJ/mol) | reaction energy (kJ/mol) | kind |
|---|---|---|---|
| CO.O=C1C=NCO1 | 222 | -92 | loss of methanol |
| CO.O=C1CN=CO1 | 305 | -107 | loss of methanol |
| CON(C=C=O)CO | 345 | 136 |  |
| CON1C=C(O)OC1 | 361 | 102 | [1,3] hydrogen shift |